Easiest reactions found, calculated (electronic energies, gas phase; reactants and products apart; closed-shell steps only)

# N=C[C@]1([C@]2(CF)CS2)C=N1

| product | barrier (kJ/mol) | reaction energy (kJ/mol) |
|---|---|---|
| N#C/C(=C\N)C1(CF)CS1 | 183 ± 9 | -185 ± 3 |
| N#C[C@@H](C=N)[C@]1(CF)CS1 | 187 ± 9 | -148 ± 3 |
| C#N.FCC1(C2=NC2)CS1 | 214 ± 3 | 48 ± 3 |
| C=C(CF)SC1N=C1C=N | 237 ± 9 | 28 ± 3 |
| C#N.FCC1(C2=CN2)CS1 | 246 ± 3 | 184 ± 3 |

# CC[C@H](Cl)[C@@H](O)OCP

| product | barrier (kJ/mol) | reaction energy (kJ/mol) |
|---|---|---|
| CCC(Cl)C=O.OCP | 201 ± 3 | 69 ± 3 |
| C=P.CCC(Cl)C(O)O | 237 ± 3 | 64 ± 3 |
| CC/C=C(/O)OCP.Cl | 281 ± 3 | 90 ± 3 |
| C/C=C/C(O)OCP.Cl | 285 ± 3 | 84 ± 3 |
| CCCCl.O=COCP | 361 ± 3 | 12 ± 3 |

# C=C=C1OC(O)=C1C

| product | barrier (kJ/mol) | reaction energy (kJ/mol) |
|---|---|---|
| C=C=C(O)C(C)=C=O | 235 ± 2 | -86 ± 2 |

# NC(=C=CF)CS

| product | barrier (kJ/mol) | reaction energy (kJ/mol) |
|---|---|---|
| NC1(/C=C\F)CS1 | 98 ± 2 | -58 ± 2 |
| NC1(/C=C/F)CS1 | 101 ± 2 | -62 ± 2 |
| C#CC(=N)CS.F | 143 ± 2 | 39 ± 2 |
| C#C/C(N)=C/S.F | 193 ± 2 | 32 ± 2 |
| C=S.NC#CCF | 201 ± 2 | 137 ± 2 |
| NC1=C(CF)SC1 | 282 ± 3 | -59 ± 2 |

# C#CC(=C)CS.C=COC(=S)Cl

| product | barrier (kJ/mol) | reaction energy (kJ/mol) |
|---|---|---|
| S=C(Cl)OC1CC=C=C(CS)C1 | 113 ± 4 | -92 ± 4 |
| C=COC1(Cl)C=C=C(CS)CS1 | 126 ± 4 | -43 ± 4 |
| S=C(Cl)OC1C=C=C(CS)CC1 | 126 ± 4 | -92 ± 4 |
| C#C/C(=C\S)CC(C)OC(=S)Cl | 158 ± 4 | -141 ± 4 |
| C#CC(=C)CSC(C)OC(=S)Cl | 210 ± 4 | -106 ± 4 |

# C=C(N)C(=O)NCC

| product | barrier (kJ/mol) | reaction energy (kJ/mol) |
|---|---|---|
| C=C(N)/C(O)=N\CC | 204 ± 2 | 71 ± 2 |
| C=C1NC1(O)NCC | 257 ± 2 | 223 ± 2 |
| C=C.C=C(N)C(=N)O | 270 ± 2 | 148 ± 2 |
| CCNC1(O)CC1=N | 276 ± 2 | 222 ± 2 |
| CCNC(=O)C(C)=N | 278 ± 2 | -18 ± 2 |
| C=CN.CCN=C=O | 345 ± 2 | 94 ± 2 |
| C=C.C=C(N)C(N)=O | 367 ± 2 | 93 ± 2 |